Computed reactant, transition state and product (gas phase, electronic energies; ±0.7 kcal/mol)

F[C@H]1C[C@@H](CCl)C(CBr)=N1 → ClCC1C=CN=C1CBr.F (loss of hydrogen fluoride)

18
reactant, positions in Å
F -0.9 -2.1 -1.8
C 0.2 -1.4 -1.5
C -0.0 0.1 -1.6
C 0.1 0.7 -0.2
C -1.2 1.4 0.3
Cl -1.0 2.2 1.8
C 0.4 -0.6 0.6
C 0.7 -0.6 2.1
Br 2.3 0.4 2.5
N 0.5 -1.7 -0.1
H 1.0 -1.8 -2.1
H 0.7 0.6 -2.3
H -1.0 0.3 -2.0
H 0.9 1.4 -0.1
H -1.5 2.1 -0.5
H -2.0 0.6 0.4
H -0.1 -0.1 2.6
H 0.9 -1.6 2.4

18
transition state, 59.4 kcal/mol above the reactant
F -1.5 -1.6 -1.7
C 0.5 -1.2 -1.4
C 0.1 0.1 -1.6
C 0.2 0.7 -0.2
C -1.1 1.4 0.2
Cl -1.0 2.3 1.7
C 0.5 -0.5 0.6
C 0.7 -0.6 2.1
Br 2.3 0.4 2.6
N 0.7 -1.6 -0.1
H 0.7 -1.9 -2.2
H 0.4 0.7 -2.5
H -1.0 -0.4 -1.8
H 1.0 1.4 -0.1
H -1.4 2.1 -0.6
H -1.9 0.7 0.3
H -0.1 -0.1 2.6
H 0.8 -1.6 2.4

18
product, 9.7 kcal/mol relative to the reactant
F -2.5 -1.0 -1.6
C 0.7 -1.2 -1.4
C 0.4 0.1 -1.6
C 0.3 0.7 -0.2
C -1.0 1.4 0.1
Cl -1.0 2.2 1.7
C 0.6 -0.5 0.6
C 0.8 -0.6 2.1
Br 2.4 0.4 2.7
N 0.8 -1.6 -0.1
H 0.8 -1.9 -2.2
H 0.2 0.7 -2.5
H -1.6 -1.0 -1.7
H 1.1 1.4 -0.0
H -1.2 2.1 -0.6
H -1.8 0.6 0.2
H -0.0 -0.1 2.6
H 0.9 -1.6 2.4

Bond lengths, start to saddle to product (Å; atoms in order): F1-C2 1.38, 2.02, 3.18; C3-H13 1.09, 1.27, 2.26; F1-H13 2.39, 1.33, 0.93


C=C(Br)C1(N)CCC1=C → C#CCC/C(N)=C(\C)Br

19
reactant, positions in Å
C 0.6 -1.9 1.7
C -0.2 -1.0 1.3
Br -1.5 -0.3 2.6
C -0.3 -0.3 -0.1
N -1.7 -0.6 -0.6
C 0.7 -0.7 -1.1
C 1.0 0.8 -1.4
C 0.1 1.2 -0.2
C -0.2 2.3 0.5
H 1.4 -2.3 1.0
H 0.6 -2.3 2.7
H -2.4 -0.2 0.0
H -1.8 -0.1 -1.5
H 1.6 -1.2 -0.7
H 0.4 -1.2 -2.0
H 2.0 1.2 -1.3
H 0.6 1.2 -2.3
H 0.3 3.2 0.2
H -0.8 2.3 1.4

19
transition state, 58.8 kcal/mol above the reactant
C 0.6 -0.7 2.0
C -0.6 -0.8 1.2
Br -2.2 -0.7 2.2
C -0.7 -0.6 -0.2
N -1.9 -0.5 -0.8
C 0.4 -0.8 -1.2
C 0.6 0.7 -1.6
C 0.5 1.3 -0.3
C 1.0 1.7 0.8
H 1.5 -0.9 1.5
H 0.5 -0.9 3.0
H -2.6 -0.1 -0.3
H -1.9 -0.2 -1.7
H 1.4 -1.1 -0.8
H 0.2 -1.5 -2.0
H 1.5 0.9 -2.2
H -0.2 1.0 -2.3
H 1.7 2.4 1.2
H 0.7 0.8 1.7

19
product, -0.3 kcal/mol relative to the reactant
C 0.6 -0.8 2.0
C -0.7 -0.7 1.2
Br -2.3 -0.7 2.2
C -0.8 -0.7 -0.2
N -2.0 -0.7 -0.8
C 0.4 -0.7 -1.1
C 0.7 0.7 -1.6
C 1.1 1.7 -0.6
C 1.3 2.5 0.3
H 1.5 -0.8 1.4
H 0.6 -1.7 2.6
H -2.8 -0.4 -0.3
H -2.0 -0.2 -1.7
H 1.3 -1.0 -0.6
H 0.2 -1.3 -1.9
H 1.5 0.7 -2.4
H -0.2 1.1 -2.2
H 1.6 3.1 1.1
H 0.6 0.1 2.7

Bond lengths, start to saddle to product (Å; atoms in order): C4-C8 1.54, 2.22, 3.04; C9-H19 1.08, 1.28, 3.49; C1-H19 4.41, 1.51, 1.09